Loss of ethane: 6 computed examples (gas phase, no zero-point energy; closed-shell steps only; machine-learned potential)

(barrier; kcal/mol)
CC[C@]1(S)C[C@@H](C)C(O)=C1C>>CC.CC1=C(O)C(C)CC1=S  76.7 ± 2.2
CCC(S)(OC)C(=O)F>>CC.COC(=S)C(=O)F  78.8 ± 0.6
CCC1(C=O)CNCO1>>CC.O=C=C1CNCO1  79.8 ± 0.7
CCOCC(=S)CC>>CC.CCC(=S)C=O  85.6 ± 0.6
CC[C@]1(S)C[C@H](C)O1>>CC.CC1CC(=S)O1  86.1 ± 2.1
CCC(=O)CCC#N>>CC.N#CCC=C=O  91.8 ± 0.6